Computed reactions and their energies (gas phase, no zero-point energy; relative to separate molecules; ±4 kJ/mol)

Reactions of C/N=N/C(O)Br.C[C@]1(F)C2=C[C@H]21
  C/N=N/[C@](O)(Br)[C@H]1C=C[C@@]1(C)F   reaction energy -311 kJ/mol